Calculated start, saddle point and product (gas phase, electronic energies; machine-learned potential, ±0.4 kcal/mol)

O=C(F)CCO → F.O=C1CCO1 (loss of hydrogen fluoride)

Reactant (Å):
C -0.522 -0.589 -0.167
C -0.848 -0.045 1.192
O -1.313 -0.609 2.118
F -0.561 1.283 1.283
C 0.552 0.188 -0.910
O 1.772 0.228 -0.195
H -1.452 -0.581 -0.742
H -0.230 -1.627 -0.028
H 0.200 1.194 -1.143
H 0.763 -0.320 -1.848
H 1.700 0.906 0.480

Transition state (Å), 45.3 kcal/mol above it:
C -0.732 -0.519 -0.318
C -0.239 -0.359 1.085
O -0.266 -0.767 2.156
F -0.338 1.629 1.083
C 0.576 -0.021 -0.929
O 1.281 0.264 0.301
H -1.601 0.110 -0.480
H -0.971 -1.565 -0.502
H 0.468 0.875 -1.533
H 1.119 -0.785 -1.474
H 0.765 1.168 0.653

Product (Å), at 7.6 kcal/mol:
C -0.888 -0.993 -0.336
C -0.260 -0.633 0.999
O -0.384 -0.901 2.143
F 1.528 2.765 0.778
C 0.142 -0.022 -0.913
O 0.658 0.237 0.438
H -1.927 -0.692 -0.418
H -0.772 -2.038 -0.605
H -0.247 0.893 -1.346
H 0.922 -0.455 -1.529
H 1.290 1.870 0.829

Changing bonds at start, saddle and product (Å; atoms numbered as listed): C2-F4 1.36, 1.99, 3.85; O6-H11 0.96, 1.10, 1.79; C2-O6 2.98, 1.82, 1.38; F4-H11 2.43, 1.27, 0.93


CC(=O)OCC(=O)F.[Cl-] → CC(=O)OCCl.[C-]#[O+].[F-] (loss of fluoride)

Reactant (Å):
C 0.650 0.101 -1.072
C 0.480 1.583 -1.083
O -0.354 2.250 -0.571
F 1.453 2.151 -1.826
O -0.253 -0.485 -0.140
C 0.049 -0.306 1.150
C -1.018 -0.892 2.027
O 1.040 0.256 1.547
H 1.681 -0.135 -0.820
H 0.415 -0.314 -2.072
H -1.307 -1.874 1.661
H -1.896 -0.248 1.981
H -0.659 -0.947 3.048
Cl 0.124 -1.271 -4.013

Transition state (Å), 59.3 kcal/mol above it:
C 0.594 -0.085 -1.394
C 0.350 2.108 -0.627
O -0.276 2.522 0.293
F 1.025 3.198 -1.405
O -0.347 -0.462 -0.483
C 0.096 -0.703 0.775
C -1.065 -1.049 1.656
O 1.245 -0.647 1.110
H 1.602 0.065 -1.072
H 0.203 0.327 -2.298
H -1.534 -1.961 1.288
H -1.797 -0.246 1.612
H -0.716 -1.190 2.673
Cl 1.022 -2.011 -2.309

Product (Å), at 39.7 kcal/mol:
C 0.878 0.079 -1.248
C -0.479 2.922 0.010
O -1.074 3.890 -0.045
F -0.329 2.336 -2.208
O -0.080 -0.511 -0.386
C 0.370 -1.092 0.732
C -0.787 -1.588 1.553
O 1.529 -1.193 1.048
H 1.747 0.382 -0.677
H 0.380 0.912 -1.792
H -1.406 -2.252 0.955
H -1.400 -0.739 1.848
H -0.413 -2.106 2.431
Cl 1.467 -1.174 -2.403

Bond lengths, start to saddle to product (Å; atoms in order): C1-C2 1.49, 2.34, 3.39; C2-F4 1.35, 1.50, 2.30; C1-Cl14 3.29, 2.18, 1.80


C/C(=C\O)CCC(C)C → CC(C)CCC(C)[C]O ([1,2] hydrogen shift)

Reactant (Å):
C 2.368 0.785 0.459
C 1.083 0.533 1.187
C 1.002 -0.341 2.189
O 2.090 -1.065 2.616
C -0.137 1.288 0.745
C -0.515 1.025 -0.716
C -0.782 -0.441 -1.050
C -0.988 -0.608 -2.551
C -1.983 -0.986 -0.286
H 3.206 0.304 0.956
H 2.320 0.405 -0.564
H 2.566 1.857 0.393
H 0.072 -0.527 2.712
H 1.827 -1.602 3.364
H -0.977 1.044 1.399
H 0.045 2.361 0.863
H 0.283 1.396 -1.365
H -1.407 1.610 -0.963
H 0.098 -1.021 -0.757
H -0.122 -0.256 -3.110
H -1.160 -1.653 -2.811
H -1.857 -0.035 -2.885
H -2.878 -0.406 -0.520
H -2.176 -2.023 -0.559
H -1.830 -0.949 0.791

Transition state (Å), 62.0 kcal/mol above it:
C 2.342 0.593 0.370
C 1.109 0.485 1.224
C 1.084 -0.087 2.505
O 2.302 -0.619 2.843
C -0.121 1.237 0.777
C -0.532 0.990 -0.674
C -0.870 -0.462 -1.004
C -1.074 -0.625 -2.504
C -2.100 -0.941 -0.242
H 3.167 0.035 0.800
H 2.149 0.238 -0.641
H 2.629 1.642 0.295
H 0.545 -0.706 1.515
H 2.171 -1.068 3.678
H -0.930 1.002 1.469
H 0.096 2.300 0.907
H 0.262 1.333 -1.342
H -1.405 1.609 -0.898
H -0.020 -1.090 -0.713
H -0.183 -0.328 -3.059
H -1.304 -1.658 -2.762
H -1.903 -0.002 -2.845
H -2.964 -0.324 -0.501
H -2.339 -1.973 -0.499
H -1.963 -0.889 0.837

Product (Å), at 45.2 kcal/mol:
C 2.309 0.222 0.495
C 1.001 0.064 1.260
C 1.065 0.156 2.758
O 2.322 0.286 3.130
C -0.095 1.035 0.795
C -0.463 0.910 -0.682
C -0.882 -0.486 -1.138
C -1.204 -0.469 -2.627
C -2.071 -1.011 -0.342
H 3.067 -0.467 0.862
H 2.162 0.030 -0.567
H 2.700 1.234 0.604
H 0.609 -0.952 1.117
H 2.332 0.332 4.091
H -0.975 0.883 1.421
H 0.245 2.057 0.987
H 0.371 1.248 -1.302
H -1.290 1.599 -0.886
H -0.038 -1.168 -0.986
H -0.359 -0.099 -3.209
H -1.454 -1.467 -2.989
H -2.058 0.182 -2.823
H -2.920 -0.331 -0.441
H -2.382 -1.989 -0.709
H -1.845 -1.109 0.719

Bond lengths, start to saddle to product (Å; atoms in order): C3-H13 1.08, 1.29, 2.03; C2-H13 2.12, 1.35, 1.10